Easiest reactions found, calculated (gas phase, electronic energies; relative to the pair in contact; products in contact; closed-shell steps only; ±0.03 eV)

reactant: CO.[O-]C#COC(F)(F)F
product: [O-]/C(=C\OC(F)(F)F)CO
barrier: 2.45 eV
reaction energy: -1.52 eV

reactant: CO.[O-]C#COC(F)(F)F
product: C/C(OC(F)(F)F)=C(/[O-])O
barrier: 3.36 eV
reaction energy: -1.90 eV

reactant: CO.[O-]C#COC(F)(F)F
product: CC(=C=O)OC(F)(F)F.[OH-]
barrier: 3.54 eV
reaction energy: 0.67 eV